Loss of ethanol, calculated reaction energy (gas phase, electronic energies; products apart; closed-shell steps only; ±0.7 kcal/mol)

(reaction energy; kcal/mol)
CC(=O)NC(=S)CCO>>CC(=O)N=C=S.CCO  20
CCCC(C)(CBr)OCC>>C=C(CBr)CCC.CCO  17
CCOC(N)=C=C(CO)OC>>CCO.COC(=C=C=N)CO  25
CCO[C@@H](F)[C@H](N)C=O>>CCO.N/C(C=O)=C\F  18
C[C@@H](O)[C@](O)(Cl)CO>>CCO.O=C(Cl)CO  17
CCOC(C)(CC)SPC>>C=C(CC)SPC.CCO  20